Lowest calculated barriers found (gas phase, no zero-point energy; products apart, ions in contact; closed-shell steps only; from a machine-learned potential)

C=C=C1NC(O)NN=C1Cl
* C=CC(=N)/C(Cl)=N\NC=O, Ea = 41 ± 1 kcal/mol, ΔE = -16 ± 1 kcal/mol
* C=C=C1N=CNN=C1Cl.O, Ea = 45 ± 1 kcal/mol, ΔE = +4 ± 1 kcal/mol  (loss of water)
* C=C=C(NC=O)/C(Cl)=N\N, Ea = 46 ± 1 kcal/mol, ΔE = +1 ± 1 kcal/mol
* C=C=C(N)/C(Cl)=N\NC=O, Ea = 47 ± 1 kcal/mol, ΔE = +2 ± 1 kcal/mol
* C=C=C1NC=NN=C1Cl.O, Ea = 47 ± 1 kcal/mol, ΔE = +10 ± 1 kcal/mol  (loss of water)
* C=CC(=N)/C(Cl)=N\N=C/O, Ea = 60 ± 1 kcal/mol, ΔE = -9 ± 1 kcal/mol
* C=CC1=C(Cl)N=NC(O)N1, Ea = 65 ± 1 kcal/mol, ΔE = -12 ± 1 kcal/mol  ([1,5] hydrogen shift)

* * *

N#CC=C=CN
* N#C/C=C\C=N, Ea = 48 ± 1 kcal/mol, ΔE = -18 ± 1 kcal/mol  ([1,3] hydrogen shift)
* N#C/C=C\[C]N, Ea = 52 ± 1 kcal/mol, ΔE = +15 ± 1 kcal/mol  ([1,2] hydrogen shift)
* [C-]#[N+]C=C=CN, Ea = 58 ± 1 kcal/mol, ΔE = +24 ± 1 kcal/mol  ([1,2] shift of a group)
* N=CC1=CC1=N, Ea = 59 ± 1 kcal/mol, ΔE = +33 ± 1 kcal/mol
* C#CC=N.[C-]#[NH+], Ea = 59 ± 1 kcal/mol, ΔE = +43 ± 1 kcal/mol
* N=C=CC#CN, Ea = 73 ± 1 kcal/mol, ΔE = +26 ± 1 kcal/mol  ([1,5] hydrogen shift)
* C#CC=N.C#N, Ea = 80 ± 1 kcal/mol, ΔE = +28 ± 1 kcal/mol  (loss of hydrogen cyanide)
* NC=C=C1C=N1, Ea = 82 ± 1 kcal/mol, ΔE = +51 ± 1 kcal/mol
* N#C/C=C1/CN1, Ea = 82 ± 2 kcal/mol, ΔE = +8 ± 1 kcal/mol

* * *

O=C=C(Cl)[C@@]12C[C@@H]1C(=O)O2
* O=C=CCC(=O)C(Cl)=C=O, Ea = 17 ± 1 kcal/mol, ΔE = -17 ± 1 kcal/mol
* O=C=C(Cl)C1=CC1.O=C=O, Ea = 37 ± 1 kcal/mol, ΔE = +1 ± 1 kcal/mol  (retro-[2+2] cycloaddition)

* * *

ClC1NC2=NOC=C1O2
* N#CNC(Cl)C(=O)C=O, Ea = 1 ± 1 kcal/mol, ΔE = -107 ± 1 kcal/mol
* C1=c2cnc(o2)=NO1.Cl, Ea = 44 ± 1 kcal/mol, ΔE = +24 ± 1 kcal/mol  (loss of hydrogen chloride)

* * *

CC/C(=C\SC=N)CS
* C#N.CCC(C=S)CS, Ea = 38 ± 1 kcal/mol, ΔE = +12 ± 1 kcal/mol  (loss of hydrogen cyanide)
* C/C=C(\C=S)CS.C=N, Ea = 62 ± 1 kcal/mol, ΔE = +25 ± 1 kcal/mol

* * *

C/N=C(\C)CSC(C)CO
* C=C(C)SC/C(C)=N/C.O, Ea = 73 ± 1 kcal/mol, ΔE = +12 ± 1 kcal/mol  (loss of water)
* C/N=C(\C)CS.C=CCO, Ea = 78 ± 1 kcal/mol, ΔE = +26 ± 1 kcal/mol
* C=O.CCSC/C(C)=N/C, Ea = 95 ± 1 kcal/mol, ΔE = +20 ± 1 kcal/mol  (loss of formaldehyde)

* * *

C/C=C(\N)C1CCOC1
* CCC(=N)C1CCOC1, Ea = 72 ± 1 kcal/mol, ΔE = 0 ± 1 kcal/mol  ([1,3] hydrogen shift)
* C=C(CCO)/C(N)=C/C, Ea = 83 ± 1 kcal/mol, ΔE = +7 ± 1 kcal/mol
* C=CC(CO)/C(N)=C/C, Ea = 87 ± 1 kcal/mol, ΔE = +10 ± 1 kcal/mol

* * *

N[C@@H]1C[C@@H](F)C(=O)[C@H]1F
* N=CCC(F)/C(O)=C\F, Ea = 48 ± 1 kcal/mol, ΔE = +20 ± 1 kcal/mol
* N.O=C1C(F)=CCC1F, Ea = 58 ± 1 kcal/mol, ΔE = +11 ± 1 kcal/mol  (loss of ammonia)
* F.N[C@@H]1C=CC(=O)[C@H]1F, Ea = 65 ± 1 kcal/mol, ΔE = +6 ± 1 kcal/mol  (loss of hydrogen fluoride)
* N.O=C1[C@H](F)C=C[C@@H]1F, Ea = 66 ± 1 kcal/mol, ΔE = +16 ± 1 kcal/mol  (loss of ammonia)
* O[C@]12N[C@H](C[C@H]1F)[C@@H]2F, Ea = 69 ± 1 kcal/mol, ΔE = +16 ± 1 kcal/mol
* N[C@@H]1CC(F)=C(O)[C@H]1F, Ea = 85 ± 1 kcal/mol, ΔE = +4 ± 1 kcal/mol  ([1,3] hydrogen shift)
* N[C@@H]1C[C@@H](F)C(O)=C1F, Ea = 89 ± 1 kcal/mol, ΔE = +4 ± 1 kcal/mol  ([1,3] hydrogen shift)

* * *

COCN/C=[NH+]\C(C)=O
* C[OH+]C/N=C/NC(C)=O, Ea = 39 ± 1 kcal/mol, ΔE = +31 ± 1 kcal/mol  ([1,3] hydrogen shift)
* COC/[NH+]=C/N=C(\C)O, Ea = 47 ± 1 kcal/mol, ΔE = +7 ± 1 kcal/mol  ([1,3] hydrogen shift)

* * *

CC[C@@]1(F)CCO[C@H]1C
* CCC1=CCOC1C.F, Ea = 58 ± 1 kcal/mol, ΔE = +15 ± 1 kcal/mol  (loss of hydrogen fluoride)
* CCC1=C(C)OCC1.F, Ea = 58 ± 1 kcal/mol, ΔE = +11 ± 1 kcal/mol  (loss of hydrogen fluoride)
* C=C[C@](F)(CC)[C@H](C)O, Ea = 81 ± 1 kcal/mol, ΔE = +12 ± 1 kcal/mol
* CCC(F)(CC)CC=O, Ea = 88 ± 2 kcal/mol, ΔE = 0 ± 1 kcal/mol
* C/C=C(\F)C(C)OCC, Ea = 114 ± 1 kcal/mol, ΔE = +18 ± 1 kcal/mol
* CC[C@]1(C)OCC[C@@H]1F, Ea = 131 ± 1 kcal/mol, ΔE = +1 ± 1 kcal/mol

* * *

CO[C@@H](C)[C@](C)(O)SN
* COC(C)C(C)=O.NS, Ea = 54 ± 1 kcal/mol, ΔE = +15 ± 1 kcal/mol
* C.COC(C)C(=O)SN, Ea = 90 ± 1 kcal/mol, ΔE = +3 ± 1 kcal/mol  (loss of methane)
* CC(=O)SN.CCOC, Ea = 92 ± 1 kcal/mol, ΔE = +6 ± 1 kcal/mol

* * *

C/C(Br)=C(\CO)N(C)C
* Br.C=C=C(CO)N(C)C, Ea = 66 ± 1 kcal/mol, ΔE = +28 ± 1 kcal/mol  (loss of hydrogen bromide)
* C=C(Br)C(=C)N(C)C.O, Ea = 67 ± 1 kcal/mol, ΔE = +5 ± 1 kcal/mol  (loss of water)
* C=C(N(C)C)C(C)(O)Br, Ea = 67 ± 1 kcal/mol, ΔE = -10 ± 1 kcal/mol  ([1,3] shift of a group)
* C/C(CO)=C(\Br)N(C)C, Ea = 68 ± 1 kcal/mol, ΔE = -8 ± 1 kcal/mol
* C=C=C(CO)[NH+](C)C.[Br-], Ea = 71 ± 1 kcal/mol, ΔE = +16 ± 1 kcal/mol  (loss of bromide)
* C/C(Br)=C/N(C)C.C=O, Ea = 89 ± 1 kcal/mol, ΔE = +17 ± 1 kcal/mol  (loss of formaldehyde)